Isomers by computed energy, kcal/mol (gas phase, no zero-point energy; best shapes found; machine-learned potential)

isomer,energy
N=CC1CC=CC1,0.0
C1[C@@H]2C[C@@H]3[C@H]1N3C2,1.6 ± 0.5
C1=C[C@H]2C[C@@H]1CN2,4.4 ± 0.5
C=CC1C=CNC1,8.9 ± 0.5
CN1[C@H]2C=CC[C@H]21,21.0 ± 0.5
[C-]1=C[C@H]2C[NH2+][C@@H]1C2,69.8 ± 0.5

---

isomer,energy
C[C@H]1C=C(Br)C[C@H](S)C(=S)O1,0.0
C=C(Br)[C@H]1S/C(=C\S)O[C@H]1C,0.9 ± 0.8
C=CC(SC(=O)CS)C(=C)Br,1.6 ± 0.8
C=C(Br)[C@H]1S[C@@]2(CS2)O[C@H]1C,4.0 ± 0.8
C=CC(S/C(O)=C\S)C(=C)Br,18.9 ± 0.8
C=C(Br)C1[SH+]/C(=C\[S-])OC1C,42.6 ± 0.9

---

isomer,energy
CCCC(=O)C(C)C,0.0
CCCC(C)C(C)=O,0.2 ± 0.3
CC/C=C/C(C)(C)O,12.9 ± 0.3
CC/C=C\C(C)(C)O,15.5 ± 0.3
C=C(C)C(O)CCC,15.7 ± 0.3
C[C@H]1C[C@@H]1C(C)(C)O,18.1 ± 0.3
CCCC1OC1(C)C,21.8 ± 0.3

---

isomer,energy
C=C(OC)C1=CSC1Br,0.0
C=C(OC)/C(C=S)=C\Br,2.2 ± 0.6
COC1=C2[C@@H](Br)S[C@H]2C1,27.3 ± 0.6
CO/C(C)=C1\C=[S+][C-]1Br,31.6 ± 0.8

---

isomer,energy
CC1CCOC1=N,0.0
CC(=N)/C=C/CO,20.6 ± 0.5
CC(=N)C1CCO1,31.4 ± 0.5
C=C(N)C1CCO1,33.0 ± 0.5

---

isomer,energy
CCN=C=CC=N,0.0
CCN=C=C=CN,13.9 ± 0.5
CCNC#CC=N,15.9 ± 0.5
C/C=N\[C]/C=C/N,19.1 ± 0.5

---

isomer,energy
C[C@]12CN(N)[C@H](C=NO1)O2,0.0
C[C@H]1O[C@@H]2C=NO[C@H]1N2N,4.6 ± 0.7
CC(=O)/C=N\C(N)CN=O,5.9 ± 0.7
CC1=CN(N)C(/C=N/O)O1,13.2 ± 0.7
CC1=CN(N)C(CN=O)O1,26.2 ± 0.7
Cc1c[n+](N)c(CN[O-])o1,50.7 ± 2.1
CC1=C[N-][NH2+]C(CN=O)O1,53.7 ± 0.7

---

isomer,energy
CC(=O)C(N)=O,0.0
CC(=O)C(=N)O,10.9 ± 0.4
CC1(O)NC1=O,43.7 ± 0.4

---

isomer,energy
CC1=C(C)C(F)=NNC1,0.0
C=C1C(F)=NNCC1C,1.5 ± 0.6
C[C@H]1C=NN=C(F)[C@@H]1C,1.8 ± 0.6
C[C@H]1C(F)=NN=C[C@H]1C,2.4 ± 0.6
CC1=CCN(C)N=C1F,6.1 ± 0.6
C[C@]12C[C@H]1CNN=C2F,8.8 ± 0.6
C[C@H]1CN2C[C@H]1C(F)=N2,9.8 ± 0.6
CC1=C(F)N=NCC1C,11.6 ± 0.6
C=N/N=C(F)\C(C)=C\C,18.7 ± 0.7
C[C@H]1C=NN2[C@@H](F)[C@]12C,18.9 ± 0.6

---

isomer,energy
C=C1OC(Br)CS1,0.0
C=C(Br)SCC=O,9.9 ± 0.5
C=COC(Br)C=S,24.7 ± 0.5
BrC[C@]12O[C@H]1CS2,25.6 ± 0.5
C=[C-][S+](Br)CC=O,46.2 ± 0.5